Easiest reactions found, calculated (gas phase, electronic energies; from a machine-learned potential)

{"reactant": "CC1(N=O)COCNO1", "reactions_kcal_mol": [{"product": "C/C(COCN=O)=N/O", "barrier": 36.5, "reaction_energy": 4.5, "error": 0.7}, {"product": "CC12COC(NO1)[NH+]2[O-]", "barrier": 42.1, "reaction_energy": 3.5, "error": 0.7}, {"product": "C/C(COC[NH+]=O)=N/[O-]", "barrier": 48.3, "reaction_energy": 28.3, "error": 2.1, "type": "ring opening"}, {"product": "C=NOC(C)(CO)N=O", "barrier": 65.9, "reaction_energy": 3.3, "error": 0.7}, {"product": "C[C@]1(N=O)CO[C@H](N)O1", "barrier": 73.3, "reaction_energy": -40.8, "error": 0.7}]}